Lowest calculated barriers found (gas phase, electronic energies; reactants and products apart; machine-learned potential)

From CC1CCCC(O)=N1
→ CC1CCCC(=O)N1: ΔE -10.1 ± 0.6 kcal/mol; Ea = 33.1 ± 0.6 kcal/mol  ([1,3] hydrogen shift)
→ C=C.C=C(O)/N=C/C: ΔE 54.4 ± 0.6 kcal/mol; Ea = 70.2 ± 0.6 kcal/mol  (retro-[4+2] cycloaddition)
→ CCCC(C)N=C=O: ΔE 3.0 ± 0.6 kcal/mol; Ea = 85.6 ± 0.6 kcal/mol
→ CC1CCC=C(O)N1: ΔE 12.1 ± 0.6 kcal/mol; Ea = 87.2 ± 0.6 kcal/mol
→ C/C=N\C(O)=C/CC: ΔE 30.9 ± 0.6 kcal/mol; Ea = 113.8 ± 0.6 kcal/mol


From C=C=C(F)SNO
→ C=CC(F)=S.N=O: ΔE -3.6 ± 2.1 kcal/mol; Ea = 26.5 ± 0.5 kcal/mol
→ C=C(NO)C(F)=S: ΔE -35.2 ± 0.5 kcal/mol; Ea = 37.8 ± 0.5 kcal/mol  ([1,3] shift of a group)
→ ONSCC#CF: ΔE 14.9 ± 0.5 kcal/mol; Ea = 52.1 ± 0.6 kcal/mol  ([1,3] shift of a group)


From C/N=C/N(C)C=N
→ C#N.C/N=C/NC: ΔE 14.6 ± 0.5 kcal/mol; Ea = 32.3 ± 0.5 kcal/mol  (loss of hydrogen cyanide)
→ C=N[C@H]1[C@@H](N)N1C: ΔE 29.0 ± 0.5 kcal/mol; Ea = 82.5 ± 0.5 kcal/mol
→ CNC1N=CN1C: ΔE 24.2 ± 0.5 kcal/mol; Ea = 93.0 ± 0.5 kcal/mol


From CB(O)C(=N)C=N
→ CB(O)NC=C=N: ΔE -7.7 ± 0.5 kcal/mol; Ea = 31.9 ± 0.5 kcal/mol  ([1,3] shift of a group)
→ CB(O)C(N)=C=N: ΔE 8.6 ± 0.5 kcal/mol; Ea = 66.5 ± 0.5 kcal/mol  ([1,3] hydrogen shift)
→ CB(O)N[C]C=N: ΔE 21.5 ± 0.5 kcal/mol; Ea = 73.3 ± 2.1 kcal/mol  ([1,2] shift of a group)
→ C.N=CC(=N)B=O: ΔE 22.0 ± 0.5 kcal/mol; Ea = 74.1 ± 0.5 kcal/mol  (loss of methane)
→ CC1NB(O)C1=N: ΔE -9.9 ± 0.5 kcal/mol; Ea = 76.3 ± 0.5 kcal/mol
→ C.N=CC1=NB1O: ΔE 33.3 ± 0.5 kcal/mol; Ea = 82.5 ± 0.5 kcal/mol  (loss of methane)


From C=C1OC1CC.CC(C)P(C)O
→ CC[C@H]1O[C@@]1(C)OP(C)C(C)C: ΔE -29.8 ± 0.8 kcal/mol; Ea = 42.0 ± 0.9 kcal/mol  (addition)


From CC(O)(Br)N=O.COCC(O)S
→ COC[C@H](S)ON(O)[C@](C)(O)Br: ΔE 6.9 ± 0.8 kcal/mol; Ea = 54.7 ± 0.8 kcal/mol  (addition)


From CNCSS.S=C1C[C@H]2C[C@@H]12
→ CNCS[SH+]C1C([S-])C2CC21: ΔE 26.1 ± 0.8 kcal/mol; Ea = 53.3 ± 0.8 kcal/mol  (addition)
→ CN(CSS)C(=S)CC1CC1: ΔE -36.5 ± 0.8 kcal/mol; Ea = 55.0 ± 0.8 kcal/mol


From CC1C=CCN1.N=C=C1C=NC1
→ C[C@H]1NCC[C@@H]1[C@]1(C#N)C=NC1: ΔE -51.6 ± 0.8 kcal/mol; Ea = 18.1 ± 0.9 kcal/mol  (addition)
→ C[C@H]1C[C@H]([C@@]2(C#N)C=NC2)CN1: ΔE -51.2 ± 0.8 kcal/mol; Ea = 18.8 ± 0.9 kcal/mol  (addition)
→ C[C@H]1NC=C[C@@H]1[C@@H]1NCC1=C=N: ΔE -25.7 ± 0.8 kcal/mol; Ea = 31.3 ± 0.9 kcal/mol  (addition)
→ CC1=C[C@H]([C@H]2NCC2=C=N)CN1: ΔE -27.4 ± 0.8 kcal/mol; Ea = 33.1 ± 0.9 kcal/mol  (addition)
→ C[C@H]1NC[C@H]2[C@@H]1C(=N)C1=CN2C1: ΔE 12.1 ± 0.8 kcal/mol; Ea = 36.0 ± 0.8 kcal/mol  ([4+2] cycloaddition)
→ C[C@H]1NC[C@H]2C(=N)[C@@]3(C=NC3)[C@@H]12: ΔE -34.2 ± 0.8 kcal/mol; Ea = 40.9 ± 2.2 kcal/mol  ([2+2] cycloaddition)